Calculated reactions, lowest barriers found (gas phase, electronic energies; reactants and products apart; closed-shell steps only)

product, barrier, reaction energy (kcal/mol)

# C1=CCSC=C1.N/C(=C\F)CS
N/C(=C\F)CSC1C=CSCC1	38.2 ± 2.2	-20.4 ± 0.8  (addition)
N[C@@H](CS)[C@@H](F)C1C=CSC=C1	45.8 ± 0.9	-20.7 ± 0.8  (addition)

# CN[C@@H](SCO)[C@@H](C)N
C=O.CN[C@@H](S)[C@@H](C)N	55.5 ± 0.6	19.9 ± 0.6  (loss of formaldehyde)
CC=N.CNCSCO	105.1 ± 0.6	20.9 ± 0.6

# CCSNC.N#CC/C=N/O
CCSN(C)C(CC#N)NO	50.7 ± 0.8	-9.1 ± 0.8  (addition)

# CCC/N=C(O)\C=N\O
CCCNC(=O)/C=N/O	31.8 ± 0.6	-16.9 ± 0.6  ([1,3] hydrogen shift)
CC/C=N/C(O)=C\NO	40.5 ± 0.6	15.0 ± 0.6  ([1,5] hydrogen shift)
C=C.C=NC(O)/C=N/O	65.0 ± 0.6	37.4 ± 0.6  (loss of ethylene)
C=N/C(O)=C\N(O)CC	73.3 ± 0.6	23.6 ± 0.6  ([1,5] shift of a group)

# N/C(O)=N/C1(Cl)CCC1
CCC/C(Cl)=N/C(N)=O	41.0 ± 0.6	-18.1 ± 0.6
[NH3+]/C([O-])=N/C1(Cl)CCC1	43.6 ± 0.6	20.2 ± 0.6  ([1,3] hydrogen shift)
N=C=NC1(Cl)CCC1.O	61.3 ± 0.6	25.6 ± 0.6  (loss of water)

# C=C1[C@@](C)(F)CC[C@]1(N)F
C=C1C(=N)CCC1(C)F.F	38.6 ± 0.7	11.9 ± 0.7  (loss of hydrogen fluoride)
C=CC(C)(F)CCC(=N)F	95.1 ± 0.8	10.1 ± 0.7
C=C(C(=N)F)C(C)(F)CC	100.0 ± 0.7	10.6 ± 0.7

# C=C(O)CCOC(=O)Br
C=CC(=C)O.O=C(O)Br	47.9 ± 0.6	14.4 ± 0.6
OC1=CCOC(O)(Br)C1	52.5 ± 0.6	-0.4 ± 0.6
O=C1CCOC(Br)OC1	81.5 ± 0.6	7.5 ± 0.6
C=C=O.CCOC(=O)Br	93.6 ± 0.6	15.5 ± 0.6  (loss of ketene)

# C#CSC/C(Cl)=N\OC
C=C(Cl)N(C=C=S)OC	29.2 ± 0.6	4.2 ± 0.6  ([3,3] sigmatropic shift)